Lowest calculated barriers found (gas phase, electronic energies; reactants and products apart; from a machine-learned potential, ±0.03 eV)

Start: C=CO.COC(=O)/C=C\S
* COC(=O)[C@H](C=S)[C@H](C)O, Ea = 1.17 eV, ΔE -0.79 eV
* COC(O)(/C=C\S)CC=O, Ea = 1.17 eV, ΔE -0.14 eV
* CC=O.COC(=O)/C=C\S, Ea = 1.26 eV, ΔE -0.40 eV
* COC(=O)CC(S)CC=O, Ea = 1.44 eV, ΔE -1.20 eV
* COC1=C[C@H](S)C[C@H](O)O1, Ea = 1.47 eV, ΔE -0.48 eV
* COC(=O)C(CS)CC=O, Ea = 1.59 eV, ΔE -1.22 eV
* C=COC(O)(/C=C\S)OC, Ea = 1.84 eV, ΔE 0.41 eV


Start: CC/C=C/C(=O)OC.NO
* CC/C=C/C(O)(OC)ON, Ea = 1.73 eV, ΔE 0.11 eV
* CC/C=C/C(=O)ON.CO, Ea = 1.85 eV, ΔE 0.10 eV
* CC/C=C/C(O)(NO)OC, Ea = 1.85 eV, ΔE 0.20 eV